Calculated reactions and barriers (gas phase, electronic energies; reactants and products apart)

C(=[O:3])[OH:4].CC(=O)CC[N:1]=[C:2]=O>>CC(=O)CC[NH:1][C:2](=O)[O:3]C=[O:4]
broken O4–H5; formed N1–H5, C2–O3
ΔE = -15.0 ± 0.8 kcal/mol, Ea = 11.1 ± 0.8 kcal/mol

C(=[O:3])[OH:4].CC(=O)CCN=[C:1]=[O:2]>>CC(=O)CC/N=[C:1](/[OH:2])[O:3]C=[O:4]
broken O4–H5; formed C1–O3, O2–H5
ΔE = 5.3 ± 0.8 kcal/mol, Ea = 19.6 ± 0.8 kcal/mol


ClC/[CH:1]=C/N=[N+]=[N-:2]>>ClC[CH:1]1C=NN=[N:2]1
formed C1–N2
ΔE = -5.8 ± 0.5 kcal/mol, Ea = 32.3 ± 0.5 kcal/mol

[N-]=[N+:3]=[N:2]/C=[CH:1]/CCl>>ClC[CH:1]1C=[N:2]1.N#[N:3]
broken N2–N3; formed C1–N2
ΔE = -26.0 ± 0.5 kcal/mol, Ea = 32.9 ± 2.1 kcal/mol

ClC/C=[CH:1]/N=[N+]=[N-:2]>>ClCC=[C:1]=NN=[NH:2]
broken C1–H3; formed N2–H3
ΔE = 26.4 ± 0.5 kcal/mol, Ea = 66.0 ± 0.5 kcal/mol


O=C(O)C[N:1]=[C:2]=O.[SH2:3]>>O=C(O)C[NH:1][C:2](=O)[SH:3]
broken S3–H4; formed N1–H4, C2–S3
ΔE = -18.1 ± 0.6 kcal/mol, Ea = 35.2 ± 0.6 kcal/mol

O=C(O)C[N:1]=C=[O:2].[SH2:3]>>O=C(O)C[N:1]([C][OH:2])[SH:3]
broken S3–H4; formed N1–S3, O2–H4
ΔE = 39.3 ± 0.6 kcal/mol, Ea = 79.5 ± 2.1 kcal/mol


C[C:2]1([CH3:1])[SiH2]N[N:3]1C#[C:4]F>>C[C:2]([SiH2]N[N:3]=C=[CH:4]F)=[CH2:1]
broken C1–H5, C2–N3; formed C4–H5
ΔE = -36.3 ± 0.6 kcal/mol, Ea = 27.6 ± 0.7 kcal/mol


[N+](#[CH:3])[O-:4].c1ccc(CCN=[C:1]=[O:2])cc1>>c1ccc(CC/N=[c:1]2/[o:2][cH:3]n[o:4]2)cc1
formed C1–O4, O2–C3
ΔE = -23.9 ± 1.0 kcal/mol, Ea = 30.3 ± 1.0 kcal/mol

C#[N+:3][O-:4].O=C=NC[CH2:1][c:2]1ccccc1>>C#[N:3].O=C=NC[CH:1]=[O:4].c1cc[cH:2]cc1
broken C1–C2, C1–H5, N3–O4; formed C1–O4, C2–H5
ΔE = -32.1 ± 1.0 kcal/mol, Ea = 113.4 ± 2.3 kcal/mol


[N-]=[N+:2]=[N:1]/C=C\[NH2:3]>>C(C=[NH:3])=[NH:1].N#[N:2]
broken N1–N2, N3–H4; formed N1–H4
ΔE = -48.6 ± 0.4 kcal/mol, Ea = 28.6 ± 0.4 kcal/mol

N/[CH:1]=C\N=[N+]=[N-:2]>>N[CH:1]1C=NN=[N:2]1
formed C1–N2
ΔE = -2.0 ± 0.4 kcal/mol, Ea = 38.1 ± 0.4 kcal/mol

C(=C/[NH2:2])/N=[N+]=[N-:1]>>C(/C=N\N=[NH:1])=[NH:2]
broken N2–H3; formed N1–H3
ΔE = 15.5 ± 0.4 kcal/mol, Ea = 43.7 ± 0.5 kcal/mol